Calculated reactions, lowest barriers found (gas phase, electronic energies)

**C/C=C(/C=N)C(C)CC**

| product | barrier (kcal/mol) | reaction energy (kcal/mol) | kind |
|---|---|---|---|
| CC[C@@H](C)C1=CN[C@@H]1C | 47.0 ± 0.6 | 17.7 ± 0.6 | ring closure (ring of 4) |
| CC[C@@H]1C[C@@]1(C=N)CC | 80.0 ± 2.1 | 6.8 ± 0.6 |  |